Calculated relative energies of isomers, kcal/mol (electronic energies, gas phase; best shapes found; ±0.6 kcal/mol)

C#CC/C=C(\N)CN < NC/C(N)=C/C1C=C1 < C#CC/C=C(\[NH3+])[CH-]N
0.0, 22.0, 58.1

C=C[C@@H]1OCC(=S)[C@@H]1C ≈ C=CC1OCC(S)=C1C < C[C@]12[C@@H]3C[C@@]1(S)CO[C@@H]32 < C=CC(OC)C(C)=C=S
0.0, 0.0, 14.8, 23.4

NCC1N=C(N)SC1=S < NC1=NC(C(=S)S)CN1 < N=C1NC(CN)C(=S)S1 < N=C=NC(CN)C(=S)S
0.0, 2.8, 4.6, 25.5

N#CCCCC(=O)F < CCC(C#N)C(=O)F < N#C[C@@H]1CC[C@@]1(O)F < N=C=CCCC(=O)F
0.0, 6.3, 22.1, 27.1